Calculated reactions, lowest barriers found (gas phase, no zero-point energy; products apart; closed-shell steps only)

product, barrier, reaction energy (kcal/mol)

From C=C=N[C@@]1(Cl)C[C@H](C)O1
C=C/N=C(/Cl)CC(C)=O	51.1 ± 0.6	-25.1 ± 0.6
C=C=NC(=C)Cl.CC=O	61.8 ± 2.1	11.3 ± 0.6  (retro-[2+2] cycloaddition)
C=C=NC(=O)Cl.C=CC	65.7 ± 2.1	3.9 ± 0.6  (retro-[2+2] cycloaddition)


From C=CC[C@@H]1O[C@@H]1C(F)F
C=CCC(C=O)C(F)F	59.0 ± 0.7	-21.2 ± 0.6
C=C/C=C/C(O)C(F)F	59.0 ± 0.6	-15.4 ± 0.6
C=CCCC(=O)C(F)F	65.6 ± 2.1	-21.7 ± 0.6
C=CCC(O)C=C(F)F	76.3 ± 0.7	-7.5 ± 0.6
C=CCC1O/C1=C/F.F	82.6 ± 0.6	31.2 ± 0.6  (loss of hydrogen fluoride)


From C=C(C)/C(C)=C(\S)O/C=C/N
CC(C)=C(C)C(=S)O/C=C/N	18.6 ± 0.8	-15.3 ± 0.8  ([1,5] hydrogen shift)


From CCC1(C)CP1O
C/C=C(\C)CPO	47.7 ± 0.6	3.3 ± 0.5
C=C(CC)CPO	49.3 ± 0.6	4.6 ± 0.5
CCC(C)(C)P=O	57.1 ± 0.5	-3.1 ± 0.5
CCC(C)/C=P/O	60.5 ± 0.5	0.4 ± 0.5
C=C(CC)P(C)O	68.8 ± 0.5	-1.9 ± 0.5